Isomers by computed energy, kJ/mol (gas phase, electronic energies; best shapes found)

O=C=NCCC=S  0
OC1=NS[C@H]2C[C@@H]12  39 ± 2
O=C=NSC1CC1  61 ± 2
[O-]C1=N[S+]2CC2C1  91 ± 2
N#COCCC=S  109 ± 2
N#COSC1CC1  175 ± 2

O=C=NCCCO  0
OCC1CN=CO1  40 ± 2
O/C=C\C/N=C/O  68 ± 2
C=C(CO)/N=C\O  77 ± 2
O/C=N\C=C/CO  82 ± 2
O=CN1CC1CO  106 ± 2
O[C@H]1OC[C@@H]2CN21  108 ± 2

SC1CCOC1  0
OCCC1CS1  16 ± 2
C=C(S)CCO  23 ± 2
OCC/C=C/S  29 ± 2
OC/C=C/CS  34 ± 2

NCC(=O)SCl  0
NCC1(Cl)OS1  135 ± 2
NCC(=S)OCl  195 ± 2
SC1(OCl)CN1  276 ± 2

N=C1CC(C(=S)Cl)=CC1N  0
NCC1=C(N)C=C=C(Cl)S1  143 ± 3
N[C@H]1C=C(C(=S)Cl)[C@@]12CN2  174 ± 3
N[C@H]1C=C=C(Cl)S[C@@]12CN2  246 ± 3
[CH2-]/[NH+]=C1\SC(Cl)=C=CC1N  296 ± 3

CC(N)(N)OC([SiH3])C(N)=S  0
C[C@]1(N)N[C@](N)(S)[C@@H]([SiH3])O1  41 ± 3
CC(N)(N)O/C([SiH3])=C(\N)S  60 ± 3
CC(N)(N)OC([SiH3])C(=N)S  68 ± 3

O=[N+]([O-])C1CS1  0
C=C(S)[N+](=O)[O-]  10 ± 2
O=NOCC=S  12 ± 2
[O-]/[N+](O)=C1\CS1  109 ± 2
C=[S+]C=[N+]([O-])[O-]  131 ± 2

C[C@H]1CO[C@H](C)C[C@@H]1C  0
CCC[C@H](C)[C@@H](C)C=O  30 ± 2
C=CC[C@H](C)[C@@H](C)CO  82 ± 2

CC1=CS[C@](O)([C@@H](C)F)S1  0
C/C(S)=C/SC(=O)C(C)F  14 ± 3
C/C(=C/S)SC(=O)C(C)F  20 ± 3

CCOC(=C=C=O)CC(=O)Cl  0
C=C(Cl)OC(=C=C=O)OCC  102 ± 3
C=C(Cl)OC(=O)C#COCC  137 ± 3
C=C(Cl)OC(O)=C=C1OC1C  238 ± 3